Loss of ethylene, calculated (gas phase, electronic energies; products apart; closed-shell steps only; machine-learned potential, ±0.6 kcal/mol)

(barrier, reaction energy; kcal/mol)
C#CN(CC)C[SiH](C)N>>C=C.C=C=NC[SiH](C)N  49  6
C#CC(C=S)CC>>C=C.C=C=CC=S  54  20
CCO/C(=N/O)NCN>>C=C.NCN/C(O)=N\O  70  18
CCSC(C)(N=O)N(C)CC>>C=C.CCSC(C)(N=O)NC  73  19
CCSC(P)P(N)F>>C=C.NP(F)C(P)S  75  26
CCNC(C)(O)CCl>>C=C.CC(N)(O)CCl  76  19